Isomers, calculated energies in eV (gas phase, electronic energies; best shapes found; ±0.02 eV)

CCC1=CCC(C)[SiH2]1 < C=C[SiH2]C1CCCC1 < C=C[SiH2]C(C=C)CC < C=CC(CC)[SiH]1CC1 < CC/C=C/CCC=[SiH2]
0.00, 0.23, 0.85, 1.20, 1.90

O=C1CCNCN1 < C=NCCC(N)=O ≈ OC1=NCNCC1 < C=NCNC(C)=O < C=NCCC(=N)O < C=NCNC(=C)O < [O-]C1=NC[NH2+]CC1 < [O-]C1=CC[NH2+]CN1
0.00, 0.37, 0.37, 0.57, 0.88, 1.68, 1.87, 2.27

C=C1CS/C1=C(\C)Cl < CC(Cl)=C=C(C)C=S < C=C1CS[C@]12C[C@H]2Cl
0.00, 0.53, 0.74

N#C[C@H]1C[C@H]1O < N=C1CC[C]O1 < N#CCC[C]O
0.00, 1.41, 1.42

CCC1=C[C@H](CC)[C@@H](C)[C@H]1C < CCC/C=C1/CC[C@H](C)[C@H]1C < C=CC(C)/C(=C\CCC)CC < CC/C=C/C1(CC)[C@H](C)[C@H]1C
0.00, 0.08, 0.93, 1.07

C=CB(S)C#COC < C=CSBC#COC < COC=C=BCC=S < COC#CB1CC1S
0.00, 0.45, 1.35, 1.76

COCC(C)(Cl)CCl < CCC(Cl)(Cl)COC < COCCC(C)(Cl)Cl
0.00, 0.14, 0.18

C/C=C1\CC(=O)C(C)=C1O < C=CC1=C(O)C(C)C(=O)C1 < C=CC1=C(O)C(C)=COC1 < C=CC(=C)/C(O)=C(/C)C=O < C=CC1=C(O)C(C)(C=O)C1
0.00, 0.49, 1.29, 1.35, 1.68

CC[C@H]1C[C@H](C)[C@@H](N)O1 < CCC[C@H]1CC[C@@H](N)O1 < CCCC(CC)OC=N
0.00, 0.06, 0.26

CC1=C(N)C=CCO1 < CC1=C2NC2CCO1 < CC1=[C-][NH+]=CCCO1
0.00, 1.73, 2.36